Lowest calculated barriers found (gas phase, electronic energies; products apart; closed-shell steps only; from a machine-learned potential)

Start: C#CCC(=O)CC(=O)c1ccc(C(F)(F)F)cc1

| product | barrier (kcal/mol) | reaction energy (kcal/mol) | kind |
|---|---|---|---|
| O=C(Cc1ccco1)c1ccc(C(F)(F)F)cc1 | 63.1 ± 1.3 | -29.7 ± 1.3 |  |

Start: COCC(=O)CC(=O)C1CO1

| product | barrier (kcal/mol) | reaction energy (kcal/mol) | kind |
|---|---|---|---|
| COC/C(O)=C\C(=O)C1CO1 | 59.4 ± 0.5 | 0.0 ± 0.4 | [1,3] hydrogen shift |
| COCC(=O)/C=C(\O)C1CO1 | 64.4 ± 0.4 | -3.5 ± 0.5 | [1,3] hydrogen shift |
| COC[C@@]1(O)CC(=O)[C@H]2O[C@H]21 | 87.0 ± 0.4 | -11.0 ± 0.5 |  |

Start: N#Cc1ccc(C(=O)CC=O)cc1

| product | barrier (kcal/mol) | reaction energy (kcal/mol) | kind |
|---|---|---|---|
| N#Cc1ccc(/C(O)=C/C=O)cc1 | 57.5 ± 0.9 | -4.9 ± 0.9 | [1,3] hydrogen shift |
| N#Cc1ccc(C(=O)/C=C/O)cc1 | 60.7 ± 0.9 | 3.1 ± 0.9 | [1,3] hydrogen shift |
| N#CC1=C[C@@H]2C3=C[C@H]1O[C@H]2CC3=O | 63.5 ± 0.9 | 50.0 ± 0.9 |  |
| C=COC1C=C(C#N)C=CC1=C=O | 68.9 ± 0.9 | 51.5 ± 0.9 | [3,3] sigmatropic shift |
| N#CC1=CCC2(C=C1)OC=CC2=O | 74.4 ± 0.9 | 23.4 ± 0.9 |  |
| N#Cc1ccccc1.O=C=CC=O | 80.8 ± 0.9 | 22.2 ± 0.9 |  |
| N#CC1=CC2C(=O)CC(=O)C2=CC1 | 84.2 ± 0.9 | 12.2 ± 0.9 |  |
| N#CC1=C[C@@H]2O[C@H]3CC(=O)C2=C[C@@H]13 | 87.3 ± 1.0 | 78.0 ± 0.9 |  |
| N#CC1=CC=C2C(=O)C=COC2C1 | 110.0 ± 0.9 | 21.1 ± 0.9 |  |

Start: C=CCC(=O)CC(=O)CCl

| product | barrier (kcal/mol) | reaction energy (kcal/mol) | kind |
|---|---|---|---|
| CC1CC(=O)C=C(CCl)O1 | 47.0 ± 0.7 | -13.1 ± 0.7 |  |
| O=C1C=C(CCl)OCCC1 | 52.0 ± 0.7 | -3.5 ± 0.7 |  |
| O=C1CCCO/C(=C\Cl)C1 | 53.9 ± 0.7 | 2.2 ± 0.7 |  |
| O=C1CCCO/C(=C/Cl)C1 | 54.2 ± 0.7 | 2.7 ± 0.7 |  |
| C=CC.O=C=CC(=O)CCl | 56.9 ± 0.7 | 21.3 ± 0.7 | loss of propene |
| C=CC/C(O)=C/C(=O)CCl | 60.9 ± 0.7 | -3.6 ± 0.7 | [1,3] hydrogen shift |
| C=CCC(=O)/C=C(\O)CCl | 64.5 ± 0.7 | -2.9 ± 0.7 | [1,3] hydrogen shift |
| C=C/C=C(\O)CC(=O)CCl | 68.7 ± 0.7 | 4.5 ± 0.7 | [1,3] hydrogen shift |
| C#C.C=C(O)CC(=O)CCl | 74.0 ± 0.7 | 48.9 ± 0.7 | loss of acetylene |